Isomers by computed energy, kcal/mol (electronic energies, gas phase; best shapes found; from a machine-learned potential)

C=Cc1cnoc1C  0.0
C=c1onc/c1=C\C  16.0 ± 0.6
C=CC1=CNOC1=C  30.1 ± 0.6
CC1CC2=C1C=NO2  32.5 ± 0.6
C#CC(/C=N\O)=C/C  48.4 ± 0.6
C=c1o[nH+][c-]/c1=C\C  50.8 ± 0.6
C=C1/C(=C\N=O)C1C  73.9 ± 2.1

---

C[C@H]1CC[C@@H](F)C1=O  0.0
C=CC(C)/C(O)=C/F  27.9 ± 0.6
C[C@H]1[C@@H]2C[C@H](F)[C@]12O  37.7 ± 0.6

---

O=C(O)C(Cl)/N=C/O  0.0
O=COC(O)/N=C/Cl  13.5 ± 0.6
O=CNC(Cl)C1OO1  76.9 ± 0.6
O/C=N/C(Cl)C1OO1  87.4 ± 0.6

---

C=NNCCC(=O)S  0.0
CN1NCCC(=O)S1  3.0 ± 0.6
C/N=[NH+]\CCC(=O)[S-]  24.4 ± 0.6
CN(S)NCC=C=O  28.3 ± 0.6